Computed reactions and barriers (electronic energies, gas phase; products apart)

reactant: CC[C@@:1]1(Cl)[C@@H:2]([Br:3])[C:4]1(C)C
product: CC/[C:1](Cl)=[CH:2]\[C:4](C)(C)[Br:3]
bonds: broken C1–C4, C2–Br3; formed Br3–C4
reaction energy: -8 ± 1 kcal/mol
barrier: 41 ± 2 kcal/mol

reactant: CC[C@@:1]1([Cl:2])[C@@H:3](Br)[C:4]1(C)C
product: CC/[C:1](=[CH:3]\Br)[C:4](C)(C)[Cl:2]
bonds: broken C1–Cl2, C3–C4; formed Cl2–C4
reaction energy: -8 ± 1 kcal/mol
barrier: 47 ± 1 kcal/mol

reactant: CC1(C)[C@H](Br)[C@@:2]1([CH2:1]C)[Cl:3]
product: CC1(C)C(Br)/[C:2]1=[CH:1]/C.[ClH:3]
bonds: broken C1–H4, C2–Cl3; formed Cl3–H4
reaction energy: 26 ± 1 kcal/mol
barrier: 62 ± 1 kcal/mol

reactant: CC1(C)[C@H](Br)[C@@:2]1([CH2:1]C)[Cl:3]
product: CC1(C)C(Br)/[C:2]1=[CH:1]\C.[ClH:3]
bonds: broken C1–H4, C2–Cl3; formed Cl3–H4
reaction energy: 26 ± 1 kcal/mol
barrier: 62 ± 1 kcal/mol

reactant: CC[C@:1]1([Cl:2])C(C)(C)[C@@H:3]1Br
product: CC[C:1]1=[C:3](Br)C1(C)C.[ClH:2]
bonds: broken C1–Cl2, C3–H4; formed Cl2–H4
reaction energy: 39 ± 1 kcal/mol
barrier: 70 ± 1 kcal/mol

reactant: CC[C@@:1]1([Cl:2])[C@@H](Br)[C:3]1(C)[CH3:4]
product: CC[C@:1]1([CH3:4])[C@@H](Br)[C@:3]1(C)[Cl:2]
bonds: broken C1–Cl2, C3–C4; formed C1–C4, Cl2–C3
reaction energy: 0 ± 1 kcal/mol
barrier: 85 ± 1 kcal/mol